Lowest calculated barriers found (gas phase, electronic energies; products apart; closed-shell steps only)

{
  "reactant": "C=C(C)C(C)C#CO",
  "reactions_kcal_mol": [
    {
      "product": "C[C@H]1[C@@]2(C)C[C@@]12[C]O",
      "barrier": 53.6,
      "reaction_energy": 36.2,
      "error": 0.3
    },
    {
      "product": "C=C(C)C(C)C=C=O",
      "barrier": 60.7,
      "reaction_energy": -30.8,
      "error": 0.3
    },
    {
      "product": "CC1=C[C@H]([C]O)[C@H]1C",
      "barrier": 72.3,
      "reaction_energy": 26.3,
      "error": 2.0
    }
  ]
}

{
  "reactant": "CC[C@]1(C)CNC[C@@]1(C)F",
  "reactions_kcal_mol": [
    {
      "product": "C=C1CNCC1(C)CC.F",
      "barrier": 55.2,
      "reaction_energy": 17.2,
      "error": 0.7,
      "type": "loss of hydrogen fluoride"
    },
    {
      "product": "CCC1(C)CNC=C1C.F",
      "barrier": 55.4,
      "reaction_energy": 10.4,
      "error": 0.7,
      "type": "loss of hydrogen fluoride"
    },
    {
      "product": "CC[C@]1(C)CN2C[C@]21C.F",
      "barrier": 80.2,
      "reaction_energy": 41.7,
      "error": 0.7,
      "type": "loss of hydrogen fluoride"
    },
    {
      "product": "C=NC[C@@](C)(CC)[C@H](C)F",
      "barrier": 109.7,
      "reaction_energy": 13.8,
      "error": 0.7
    }
  ]
}